Partners for COC(=O)C1CO1: lowest calculated barriers found (gas phase, electronic energies; reactants and products apart; closed-shell steps only; machine-learned potential, ±2 kJ/mol)

acetic acid: CO[C@](O)(OC(C)=O)[C@H]1CO1, barrier 66 kJ/mol, ΔE 17 kJ/mol
hydrogen cyanide: COC(=O)C(O)CC#N, barrier 265 kJ/mol, ΔE -185 kJ/mol
methanol: CO.O=C(CO)C1CO1, barrier 333 kJ/mol, ΔE 33 kJ/mol
methyl vinyl ether: CO/C(OC(C)OC)=C1/CO1, barrier 221 kJ/mol, ΔE 87 kJ/mol
isoprene: C=C(C)CCC(C=O)C(=O)OC, barrier 161 kJ/mol, ΔE -185 kJ/mol
ammonia: CO[C@](N)(O)[C@H]1CO1, barrier 159 kJ/mol, ΔE 8 kJ/mol